Calculated relative energies of isomers, kcal/mol (gas phase, no zero-point energy; best shapes found; ±0.7 kcal/mol)

CO/C=C1/CC(P)OC1=O < CO/C=C(/CC=P)C(=O)O < COC1=C(C=O)CC(P)O1 < COCC(=C=O)CC(=O)P < OC1=C([C@@H]2CO2)C[C@@H](P)O1
0.0, 3.5, 7.7, 19.8, 22.8